Computed reactions, easiest found (gas phase, no zero-point energy; products apart; from a machine-learned potential, ±0.5 kcal/mol)

**N[C@H](S)C1=N[C@@H]1F**
1. [NH3+][C@H]([S-])C1=N[C@@H]1F; barrier 29.9 kcal/mol; ΔE 19.2 kcal/mol
2. N=CC1=NC1F.S; barrier 46.3 kcal/mol; ΔE 18.4 kcal/mol
3. FC1C=N1.NC=S; barrier 64.7 kcal/mol; ΔE 10.9 kcal/mol